Computed reactions and their energies (electronic energies, gas phase; relative to separate molecules)

reaction, reaction energy (eV)
S=C=C=CS>>S=C=CC=S  -0.53 ± 0.02
S=C=C=CS>>C#CC(=S)S  +0.08 ± 0.02
C/N=C\N(C)N.CSSNC=S>>C=N[C@@H]([C@@H](S)NSSC)N(C)N  -0.24 ± 0.04